Calculated reactions, lowest barriers found (gas phase, electronic energies; relative to separate molecules; products apart, ions in contact; closed-shell steps only; machine-learned potential)

**C/C=C(\F)C(C)(C)CC**
  C=C.CCC(F)=C(C)C   barrier 253 ± 3 kJ/mol, ΔE = 111 ± 3 kJ/mol  (loss of ethylene)
  C/C=C\F.C=C(C)CC   barrier 475 ± 3 kJ/mol, ΔE = 114 ± 3 kJ/mol
**CCN(O)C(O)F**
  CCN(O)C=O.F   barrier 109 ± 2 kJ/mol, ΔE = 10 ± 2 kJ/mol  (loss of hydrogen fluoride)
  CCNO.O=CF   barrier 158 ± 2 kJ/mol, ΔE = 51 ± 2 kJ/mol
  C/C=N/C(O)F.O   barrier 267 ± 2 kJ/mol, ΔE = -100 ± 2 kJ/mol  (loss of water)
  CC/N=C(\O)F.O   barrier 317 ± 2 kJ/mol, ΔE = -101 ± 2 kJ/mol  (loss of water)
  CCNC(O)(O)F   barrier 387 ± 2 kJ/mol, ΔE = -181 ± 2 kJ/mol
  CN(CO)C(O)F   barrier 408 ± 3 kJ/mol, ΔE = -107 ± 2 kJ/mol
**CC/C=[O+]/C(C)(C)C**
  CC/C=[O+]/CC(C)C   barrier 148 ± 1 kJ/mol, ΔE = 35 ± 1 kJ/mol
  CCC(C)[O+]=C(C)C   barrier 241 ± 2 kJ/mol, ΔE = -25 ± 1 kJ/mol  ([1,3] shift of a group)
  CC(C)=[O+]C(C)(C)C   barrier 243 ± 1 kJ/mol, ΔE = -27 ± 1 kJ/mol
  CC.C[C+](C)CC=O   barrier 312 ± 1 kJ/mol, ΔE = 144 ± 1 kJ/mol  (loss of ethane)
  C.CC(C)=[O+]C1CC1   barrier 325 ± 1 kJ/mol, ΔE = 111 ± 1 kJ/mol  (loss of methane)
**COC(=N)/C(S)=C1/CS1**
  C=C1SNC(OC)=C1S   barrier 147 ± 9 kJ/mol, ΔE = 2 ± 3 kJ/mol  ([1,5] shift of a group)
  COC(=N)C(=S)C(C)=S   barrier 188 ± 9 kJ/mol, ΔE = -27 ± 3 kJ/mol
  COC(=N)C(=S)C1CS1   barrier 290 ± 3 kJ/mol, ΔE = -27 ± 3 kJ/mol
**CN1CC(=N)/C(=C\O)C1**
  CN1CC(N)=C(C=O)C1   barrier 29 ± 3 kJ/mol, ΔE = -20 ± 3 kJ/mol  ([1,5] hydrogen shift)
  CN(C)C/C(C#N)=C/O   barrier 415 ± 3 kJ/mol, ΔE = 29 ± 3 kJ/mol
**CC1CC(C)(C)OC1=S**
  C=C(C)CC(C)C(=O)S   barrier 226 ± 3 kJ/mol, ΔE = 51 ± 3 kJ/mol
  C=C(C)CC(C)C(O)=S   barrier 249 ± 3 kJ/mol, ΔE = 62 ± 3 kJ/mol
  CC1=C(S)OC(C)(C)C1   barrier 262 ± 3 kJ/mol, ΔE = 55 ± 3 kJ/mol
  CC(=C=S)CC(C)(C)O   barrier 339 ± 3 kJ/mol, ΔE = 121 ± 3 kJ/mol
  C[C@@H]1C[C@](C)(O)CC1=S   barrier 469 ± 3 kJ/mol, ΔE = 35 ± 3 kJ/mol
**C[C@@H](N)[C@@H]1N=C=C(S)CO1**
  C=C(S)C#N.CC(N)C=O   barrier 41 ± 3 kJ/mol, ΔE = -117 ± 3 kJ/mol  (retro-[4+2] cycloaddition)
  CC=N.SC1=CN=COC1   barrier 153 ± 3 kJ/mol, ΔE = -91 ± 3 kJ/mol
  C[C@@H](N)[C@@H]1NC2=C(CO1)S2   barrier 287 ± 3 kJ/mol, ΔE = 11 ± 3 kJ/mol
**CC(C)(P)C1C=CCC1**
  C1=CCCC1.CC(C)=P   barrier 201 ± 3 kJ/mol, ΔE = 86 ± 3 kJ/mol
  CC1(C)P[C@@H]2CCC[C@@H]21   barrier 309 ± 3 kJ/mol, ΔE = -25 ± 3 kJ/mol
  C1C[C@H]2C[C@@H]12.CC(C)=P   barrier 325 ± 3 kJ/mol, ΔE = 210 ± 3 kJ/mol
  CC1(C)P[C@@H]2CC[C@H]1C2   barrier 343 ± 3 kJ/mol, ΔE = -70 ± 3 kJ/mol
  C.CC(=P)C1C=CCC1   barrier 372 ± 9 kJ/mol, ΔE = 71 ± 3 kJ/mol  (loss of methane)
**C1=CCSCC1.O/C=N/C1CS1**
  O=CN([C@@H]1CCCSC1)[C@H]1CS1   barrier 142 ± 4 kJ/mol, ΔE = -120 ± 4 kJ/mol  (addition)
  O[C@@H](N[C@@H]1CS1)[C@@H]1C=CSCC1   barrier 180 ± 4 kJ/mol, ΔE = -68 ± 4 kJ/mol  (addition)
  O[C@@H](/N=C1\CS1)[C@H]1CCCSC1   barrier 190 ± 4 kJ/mol, ΔE = -39 ± 4 kJ/mol  (addition)
  OCN([C@@H]1C=CCSC1)[C@H]1CS1   barrier 236 ± 4 kJ/mol, ΔE = -15 ± 4 kJ/mol  (addition)
**C=CCC(C)CF**
  C=CC.C=CCF   barrier 252 ± 2 kJ/mol, ΔE = 108 ± 2 kJ/mol  (loss of propene)
  C=CCC(=C)C.F   barrier 263 ± 2 kJ/mol, ΔE = 46 ± 2 kJ/mol  (loss of hydrogen fluoride)
  C/C=C\F.C=CC   barrier 263 ± 2 kJ/mol, ΔE = 95 ± 2 kJ/mol  (loss of propene)
  C=CCC(F)CC   barrier 371 ± 2 kJ/mol, ΔE = -12 ± 2 kJ/mol
  C=C/C=C/C.CF   barrier 391 ± 2 kJ/mol, ΔE = 89 ± 2 kJ/mol  (loss of fluoromethane)
  C#C.CC(C)CF   barrier 482 ± 2 kJ/mol, ΔE = 156 ± 2 kJ/mol  (loss of acetylene)
**C=C(Br)N1CO1.CN(S)C=O**
  CN(S)C1OCN=C(Br)CO1   barrier 85 ± 3 kJ/mol, ΔE = -234 ± 3 kJ/mol
  CN(C=O)SCC(Br)N1CO1   barrier 242 ± 3 kJ/mol, ΔE = -111 ± 3 kJ/mol  (addition)
**C#C/N=C(N)/C(O)=N/S**
  C=C=NC(=N)/C(O)=N/S   barrier 157 ± 3 kJ/mol, ΔE = 0 ± 3 kJ/mol  ([1,5] hydrogen shift)